Loss of carbon dioxide: 4 computed examples (electronic energies, gas phase; products apart; closed-shell steps only; machine-learned potential, ±0.4 kcal/mol)

reaction energy in kcal/mol
- C=C(CC(=O)O)C1CO1 → C=C(C)C1CO1.O=C=O: -6.1
- C/C(Cl)=C(\Br)C(=O)O → C/C(Cl)=C\Br.O=C=O: -10.8
- N#CCC(=O)O → CC#N.O=C=O: -11.4
- N#CCC(=O)O → C=C=N.O=C=O: 16.5